Loss of hydrogen chloride, calculated (gas phase, no zero-point energy; products apart; closed-shell steps only; machine-learned potential)

(barrier, reaction energy; kcal/mol)
FC(F)(Cl)/C(=N\S)C1=NCC1 → Cl.FC(F)=C(N=S)C1=NCC1: 43.0 ± 0.8, 33.5 ± 2.2
O=S(=O)(O)CCl → Cl.O=S1(=O)CO1: 59.7 ± 0.5, 43.7 ± 0.4
FCC1(Cl)CCC1 → Cl.FCC1=CCC1: 60.0 ± 0.5, 24.8 ± 0.5
O=S(=O)(O)CCCl → C=CS(=O)(=O)O.Cl: 64.9 ± 0.5, 20.1 ± 0.5
CC=C=C(C)C(F)(Cl)CN → C/C=C1\NCC(F)=C1C.Cl: 33.3 ± 0.7, -10.7 ± 0.7
CC/C=C(/C)C(C)(O)Cl → C=C(O)/C(C)=C\CC.Cl: 33.3 ± 0.6, 15.9 ± 0.6
CCOC(=O)C(C)Cl → C=CC(=O)OCC.Cl: 61.5 ± 0.6, 16.8 ± 0.6
CC(Cl)(Cl)C1CC1 → CC(Cl)=C1CC1.Cl: 59.5 ± 0.5, 26.2 ± 0.5
B/C=C/C(C)(Cl)CC → BC=C=C(C)CC.Cl: 61.9 ± 0.6, 26.6 ± 0.6
CC1(C(N)CCl)COC1 → C=C(N)C1(C)COC1.Cl: 59.6 ± 0.6, 13.8 ± 0.6
CC(=N)[C@]1(N)C[C@H]1Cl → CC(=N)C1(N)C=C1.Cl: 68.8 ± 0.6, 39.4 ± 0.6
CC(C)(C)C(Cl)NN → CC(C)(C)/C=N/N.Cl: 18.7 ± 0.6, 11.9 ± 0.6
NC1(Cl)OCO1 → Cl.N=C1OCO1: 21.1 ± 0.4, 6.5 ± 0.4
OC(Cl)C=C=NC1=CNC1 → Cl.O=CC=C=NC1=CNC1: 18.5 ± 0.7, 3.6 ± 0.7
CO[C@]1(Cl)C[C@@]1(C)N → COC1=CC1(C)N.Cl: 54.0 ± 0.6, 40.4 ± 0.6
CO[C@]1(Cl)C[C@@]1(C)N → C=C(OC)C(C)=N.Cl: 25.3 ± 0.6, 0.2 ± 0.6